Computed reactions, easiest found (electronic energies, gas phase; reactants and products apart; closed-shell steps only)

# C=C1C(O)P1CC
* C=C(C=[OH+])[P-]CC, barrier 27 ± 2 kcal/mol; energy change 18 ± 2 kcal/mol  (ring opening)
* CC/P=C(\C)C=O, barrier 29 ± 1 kcal/mol; energy change -25 ± 1 kcal/mol
* CC/P=C(/C)C=O, barrier 33 ± 2 kcal/mol; energy change -23 ± 1 kcal/mol
* C=C.CC1=PC1O, barrier 45 ± 1 kcal/mol; energy change 21 ± 1 kcal/mol  (loss of ethylene)
# CCC(=O)C(=S)C(C)O
* CC/C(O)=C(\S)C(C)=O, barrier 42 ± 1 kcal/mol; energy change -14 ± 1 kcal/mol
* CC=O.CCC(O)=C=S, barrier 50 ± 1 kcal/mol; energy change 37 ± 1 kcal/mol  (loss of acetaldehyde)
* CCC(=O)/C(S)=C(/C)O, barrier 56 ± 1 kcal/mol; energy change -14 ± 1 kcal/mol  ([1,3] hydrogen shift)
* C=CC(=S)C(=O)CC.O, barrier 72 ± 1 kcal/mol; energy change 14 ± 1 kcal/mol  (loss of water)
* CC.CC1OC(=O)C1=S, barrier 84 ± 1 kcal/mol; energy change 17 ± 1 kcal/mol  (loss of ethane)
* CC/C(O)=C1\SOC1C, barrier 85 ± 1 kcal/mol; energy change 32 ± 1 kcal/mol
# COCOC#CC=C(C)C
* C=C(C)C=C=COCOC, barrier 45 ± 1 kcal/mol; energy change -5 ± 1 kcal/mol  ([1,5] hydrogen shift)
* C=C(C)/C=C/[C]OCOC, barrier 59 ± 1 kcal/mol; energy change 21 ± 1 kcal/mol  ([1,4] hydrogen shift)
* C=O.CC(=C=O)C=C(C)C, barrier 70 ± 1 kcal/mol; energy change -22 ± 1 kcal/mol  (loss of formaldehyde)
# O=C1C=C(Cl)C1.ON[C]C1=CC1
* [O-]C1=C[C@@](Cl)([C@H]2CC2=C=[NH+]O)C1, barrier 19 ± 1 kcal/mol; energy change 6 ± 2 kcal/mol  (addition)
# C=C=C(Br)C#N.CCC(C)OCl
* C=C(CCC(C)OCl)C(Br)=C=N, barrier 77 ± 1 kcal/mol; energy change -17 ± 1 kcal/mol  (addition)
# C=C=C(CCCC)N(C)O
* C=CCC.CC#CN(C)O, barrier 61 ± 1 kcal/mol; energy change 29 ± 1 kcal/mol
* C=C=C(CCCC)N=C.O, barrier 63 ± 1 kcal/mol; energy change -23 ± 1 kcal/mol  (loss of water)
* C=C=C=NC.CCCCO, barrier 102 ± 1 kcal/mol; energy change -2 ± 1 kcal/mol
# C#CC(O)(O)S.OC1SC=C1S
* C=C([C@@H]1S[C@H](O)C1=S)C(O)(O)S, barrier 18 ± 1 kcal/mol; energy change -50 ± 1 kcal/mol  (addition)
* O[C@@H]1S[C@H](/C=C/C(O)(O)S)C1=S, barrier 21 ± 1 kcal/mol; energy change -46 ± 1 kcal/mol  (addition)
# CC(C)(S)C(Cl)=C=S
* CC(C)=C(Cl)C(=S)S, barrier 31 ± 1 kcal/mol; energy change -12 ± 1 kcal/mol  ([1,3] shift of a group)
* CC1(C)SC1(Cl)C=S, barrier 33 ± 2 kcal/mol; energy change -6 ± 1 kcal/mol
* CC1(C)SC(=S)C1Cl, barrier 45 ± 1 kcal/mol; energy change -20 ± 1 kcal/mol
* CC(C)([S-])C(Cl)C#[S+], barrier 50 ± 1 kcal/mol; energy change 42 ± 2 kcal/mol  ([1,3] hydrogen shift)
* CC(C)=S.SC#CCl, barrier 51 ± 1 kcal/mol; energy change 38 ± 1 kcal/mol
* CC1(C)SC1=C=S.Cl, barrier 63 ± 2 kcal/mol; energy change 17 ± 1 kcal/mol  (loss of hydrogen chloride)
# N#CC12CNCN1CO2
* C=NCNCC(=O)C#N, barrier 40 ± 1 kcal/mol; energy change -3 ± 1 kcal/mol
* C=O.N#CC1=NCNC1, barrier 43 ± 1 kcal/mol; energy change 2 ± 1 kcal/mol  (retro-[2+2] cycloaddition)
* C=NCC1(C#N)NCO1, barrier 80 ± 1 kcal/mol; energy change 12 ± 1 kcal/mol
# CC1=C(S)ON1.CPOC(=O)Cl
* CPO[C@@](O)(Cl)[C@]1(C)NOC1=S, barrier 23 ± 1 kcal/mol; energy change -24 ± 1 kcal/mol  (addition)
* CPOC(O)(Cl)SC1=C(C)NO1, barrier 41 ± 1 kcal/mol; energy change 2 ± 1 kcal/mol  (addition)
# C=C1OC=NC2C(N)=C12
* C=C=C=C(N)/C=N\C=O, barrier 26 ± 1 kcal/mol; energy change -13 ± 1 kcal/mol
* CC1=C2C(=N)C2N=CO1, barrier 32 ± 1 kcal/mol; energy change 3 ± 1 kcal/mol  ([1,5] hydrogen shift)
* C=C1OC=NCC1=C=N, barrier 74 ± 1 kcal/mol; energy change -29 ± 1 kcal/mol
# C#CN1CC1N.OCC1CON1
* C#C[N-]C(N)C[NH+]1OCC1CO, barrier 44 ± 1 kcal/mol; energy change -7 ± 1 kcal/mol